Lowest calculated barriers found (gas phase, electronic energies; products apart; from a machine-learned potential, ±3 kJ/mol)

CCC#CN(OCl)C1=NCC1
* CCC(Cl)=C=[N+]([O-])C1=NCC1, activation energy 73 kJ/mol, ΔE -118 kJ/mol
* C=NC(=C)N(C#CCC)OCl, activation energy 150 kJ/mol, ΔE 2 kJ/mol


CCSC(=N)OO
* CCSC(=[NH2+])O[O-], activation energy 62 kJ/mol, ΔE 57 kJ/mol
* C=C.NC(=S)OO, activation energy 223 kJ/mol, ΔE 76 kJ/mol


COO[C@@H]1C[C@H](N)SCO1
* COOC(CC=N)OCS, activation energy 166 kJ/mol, ΔE 44 kJ/mol